Loss of formaldehyde: 15 computed examples (gas phase, no zero-point energy; products apart; closed-shell steps only)

(barrier, reaction energy; kcal/mol)
COC(C)(C#CON)NC#N → C=O.CC(=C=CON)NC#N: 40.6 ± 0.8, -0.5 ± 0.8
CC(=C=O)C(=N)C#CCCO → C=C=CC(=N)C(C)=C=O.C=O: 51.9 ± 0.8, 21.7 ± 0.8
C/N=C(/NCO)C(=O)OC → C=O.CNC(=N)C(=O)OC: 23.1 ± 0.7, 14.6 ± 0.7
CCC(C)(CS)CCO → C=O.CCC(C)(C)CS: 90.9 ± 0.6, 16.7 ± 0.6
C/C(CCO)=C(\O)CCl → C=C(C)C(O)CCl.C=O: 47.5 ± 0.6, 21.5 ± 0.6
COC[SiH](C)OC → C=O.COC[SiH2]C: 82.2 ± 0.5, 49.6 ± 0.5
CN/N=C/C(=O)OC → C=O.CN/N=C/[C]O: 106.0 ± 0.6, 83.1 ± 0.6
COC1(P)C=CC=C(C)O1 → C=O.CC1=CCC=C(P)O1: 45.1 ± 0.7, 11.8 ± 0.7
CO/C=C\SC(=O)CCN=O → C=CSC(=O)CCN=O.C=O: 80.3 ± 2.1, 14.4 ± 0.8
CNC(=N)C(C)CO → C/C=C(/N)NC.C=O: 40.7 ± 0.6, 34.5 ± 0.6
CNCC(C)C=O → C=CCNC.C=O: 82.3 ± 0.6, 33.0 ± 0.5
CCC(CO)C(C)(C)OC → C=O.CCCC(C)(C)OC: 92.0 ± 0.4, 18.6 ± 0.4
C/C=C(/CO)CNC → C/C=C\CNC.C=O: 89.6 ± 0.6, 21.0 ± 0.6
CCC(CO)C(C)(C)OC → C=O.CCC(CO)C(C)C: 88.3 ± 2.0, 13.6 ± 0.4
C=CCC(C=O)(CCN)NN → C=CC/C(=C/CN)NN.C=O: 76.8 ± 0.8, 25.5 ± 0.8